Loss of hydrogen cyanide: 12 computed examples (gas phase, no zero-point energy; products apart; closed-shell steps only; ±0.6 kcal/mol)

reaction energy in kcal/mol
- N=C[C@@]1([C@@]2(CF)CS2)C=N1 → C#N.FCC1(C2=CN2)CS1: 44.0
- C=NCC#C/C=C\C → C#N.C=C=C/C=C\C: 2.3
- C/N=C/C(Cl)C#N → C#N.C=N/C=C/Cl: 23.7
- BN=C=C(N=C)[C@@H]1C[C@H]1O → BNC#C[C@@H]1C[C@H]1O.C#N: 10.6
- CCC(C)=C=CC#N → C#CC(=C)CC.C#N: 31.3
- CCC(C=N)C(=O)NC → C#N.CC/C=C(\O)NC: 35.4
- N#CC(=O)C(=O)C#COC=N → C#N.N#CC(=O)C(=O)C=C=O: -33.6
- N=C[C@@]1([C@@]2(CF)CS2)C=N1 → C#N.FCC1(C2=NC2)CS1: 11.4
- C=C(OC=N)C(=O)C/C=N\N → C#N.CC(=O)C(=O)C/C=N\N: -2.0
- C=NOC(=C)CNO → C#N.CC(=O)CNO: -39.6
- C=NSC#CC(C)C → C#N.CC(C)C=C=S: -12.1
- N#CC1(Cl)N=CCO1 → C#N.Clc1ncco1: 3.6